Lowest calculated barriers found (electronic energies, gas phase; reactants and products apart; closed-shell steps only; machine-learned potential, ±0.6 kcal/mol)

O=C/C=C/CO.Oc1ccccc1

| product | reaction energy (kcal/mol) | barrier (kcal/mol) | kind |
|---|---|---|---|
| O=C1C=CC=C[C@@H]1[C@@H](O)/C=C/CO | +5.8 | 24.7 | addition |
| O=C[C@@H]1[C@H]2C=C[C@](O)(C=C2)[C@H]1CO | +4.9 | 32.5 | [4+2] cycloaddition |
| O=C[C@@H](CCO)[C@H]1C=CC=CC1=O | -3.9 | 35.5 | addition |
| O=C(/C=C/CO)C1C=CCC=C1O | +6.0 | 61.2 | addition |
| O=C=C[C@@H](CO)[C@@H]1C=CC(O)=CC1 | +14.2 | 63.3 | addition |

CC(C)=C=C(/C=C/O)CF

| product | reaction energy (kcal/mol) | barrier (kcal/mol) | kind |
|---|---|---|---|
| CC(C)=C=C(CF)CC=O | -5.7 | 61.7 | [1,3] hydrogen shift |
| CC(C)C1=C(CF)C1C=O | +9.1 | 64.6 |  |
| C=C(C)/C=C(\C=C\O)CF | -10.8 | 69.1 | [1,3] hydrogen shift |
| CC1=C(/C(=C\CO)CF)C1 | +21.6 | 69.3 |  |
| CC1(C)C=C(CF)C=C1O | -29.9 | 109.8 |  |

O=C/C=C/C(F)(F)F.P

| product | reaction energy (kcal/mol) | barrier (kcal/mol) | kind |
|---|---|---|---|
| O=CCC(P)C(F)(F)F | -24.9 | 36.1 | addition |
| O/C=C\C(P)C(F)(F)F | -18.0 | 37.0 | addition |
| OC(P)/C=C/C(F)(F)F | -12.8 | 43.2 | addition |
| FC(F)(F)/C=C/COP | -18.9 | 60.4 | addition |

BO.CC(=O)N/C=C/C=O

| product | reaction energy (kcal/mol) | barrier (kcal/mol) | kind |
|---|---|---|---|
| CC(N/C=C/C=O)OBO | -38.2 | 16.3 | addition |
| BOC=O.C=CNC(C)=O | +5.3 | 64.2 |  |

C=CC=O.C=CN(C)C

| product | reaction energy (kcal/mol) | barrier (kcal/mol) | kind |
|---|---|---|---|
| CN(C)C1CCC=CO1 | -28.7 | 15.4 | [4+2] cycloaddition |
| C=C(C/C=C\O)N(C)C | -15.2 | 42.5 | addition |

CP(C)C.CP(C)CN

| product | reaction energy (kcal/mol) | barrier (kcal/mol) | kind |
|---|---|---|---|
| C.CP(C)CNP(C)C | -7.3 | 83.6 |  |
| C.CP(C)C(N)P(C)C | -3.0 | 103.7 |  |
| C.CP(C)CP(C)CN | -1.1 | 106.3 |  |

NO.O=C/C=C\[SiH3]

| product | reaction energy (kcal/mol) | barrier (kcal/mol) | kind |
|---|---|---|---|
| NOC(O)/C=C\[SiH3] | -12.1 | 36.7 | addition |
| NOC(C=O)C[SiH3] | -15.3 | 53.7 | addition |

C[Si](C)(C)CN.NO

| product | reaction energy (kcal/mol) | barrier (kcal/mol) | kind |
|---|---|---|---|
| C.C[Si](C)(CN)ON | -25.4 | 50.1 |  |
| CN.C[Si](C)(C)ON | -26.2 | 50.4 |  |
| CN.C[Si](C)(O)CN | -61.9 | 52.1 |  |
| C[Si](C)(C)CON.N | -1.0 | 68.7 |  |